Calculated reactions, lowest barriers found (gas phase, no zero-point energy; relative to separate molecules)

Reactant: C1=CO[SiH2]C1.C=C([SiH3])CS
Product: [SiH3][C@H](CS)C[C@@H]1C=C[SiH2]O1
Barrier: 137 ± 3 kJ/mol
Reaction energy: -95 ± 3 kJ/mol

Reactant: C1=CO[SiH2]C1.C=C([SiH3])CS
Product: C[C@]([SiH3])(CS)[C@@H]1C=C[SiH2]O1
Barrier: 141 ± 3 kJ/mol
Reaction energy: -105 ± 3 kJ/mol

Reactant: C1=CO[SiH2]C1.C=C([SiH3])CS
Product: C[C@]([SiH3])(CS)[C@H]1C=C[SiH2]O1
Barrier: 156 ± 3 kJ/mol
Reaction energy: -98 ± 3 kJ/mol

Reactant: C1=CO[SiH2]C1.C=C([SiH3])CS
Product: [SiH2]=C(CS)CC1CC[SiH2]O1
Barrier: 173 ± 3 kJ/mol
Reaction energy: -19 ± 3 kJ/mol

Reactant: C1=CO[SiH2]C1.C=C([SiH3])CS
Product: [SiH2]=C(CS)CC1CO[SiH2]C1
Barrier: 182 ± 3 kJ/mol
Reaction energy: -7 ± 3 kJ/mol

Reactant: C1=CO[SiH2]C1.C=C([SiH3])CS
Product: C=C([SiH3])CSC1CO[SiH2]C1
Barrier: 234 ± 9 kJ/mol
Reaction energy: -80 ± 3 kJ/mol

Reactant: C1=CO[SiH2]C1.C=C([SiH3])CS
Product: [SiH3][C@]1(CS)C[C@@H]2C[SiH2]O[C@@H]21
Barrier: 275 ± 3 kJ/mol
Reaction energy: -86 ± 3 kJ/mol